Easiest reactions found, calculated (electronic energies, gas phase; products apart; ±0.3 kcal/mol)

CPCO

| product | barrier (kcal/mol) | reaction energy (kcal/mol) | kind |
|---|---|---|---|
| C=O.CP | 53.7 | 20.0 | loss of formaldehyde |
| C=PC.O | 56.9 | 9.9 | loss of water |
| C=[PH](C)O | 66.6 | -1.3 | [1,2] shift of a group |
| CP1CO1.[H][H] | 85.2 | 27.6 | loss of hydrogen |
| C.C1OP1 | 86.3 | 18.2 | loss of methane |